Isomers by computed energy, kcal/mol (gas phase, no zero-point energy; best shapes found)

CC(C)(C)C1=CCC(=O)N1  0.0
CC(C)(C)C1=NC(=O)CC1  3.2 ± 0.7
C=CC(N=C=O)C(C)(C)C  16.8 ± 0.7
CC(C)(C)/C=C/COC#N  41.3 ± 0.7

COC1=NC(=O)CC1  0.0
COC1C=CC(=O)N1  11.4 ± 0.6
C=CC1NC(=O)CO1  14.4 ± 0.6
C=CC(N=C=O)OC  25.6 ± 0.6
CO/C=C/COC#N  48.2 ± 0.6
CO[C@H]1[C@@H]2CC(=O)N21  54.1 ± 0.6

O=C1CCC(OC(F)(F)F)=N1  0.0
O=C1C=CC(OC(F)(F)F)N1  0.4 ± 0.8
OC1=NC(OC(F)(F)F)C=C1  13.7 ± 0.8
C=CC(N=C=O)OC(F)(F)F  16.7 ± 0.8
C=C/C(=N\[C]O)OC(F)(F)F  66.5 ± 0.8

C=C1NC(CC)SC1=C  0.0
C=C=C1CSC(CC)N1  18.8 ± 0.6
CC1=C=CCCC(S)N1  27.7 ± 0.6
C#CC(=C)NC(S)CC  32.5 ± 0.6
C#C/C(C)=[NH+]\C([S-])CC  49.8 ± 0.6

CCN1C=C=C(C)N=C1  0.0
C#C/C(C)=N\C=N\CC  4.2 ± 0.6
CCN1C#CC(C)=NC1  32.6 ± 0.7

N/N=C1\CNNCC(S)C1  0.0
CC1(NN)CNNCC1=S  5.8 ± 0.7
C=C(S)C(C)(CN=N)NN  21.3 ± 0.7
C/C(=C/NNCC=S)NN  29.0 ± 0.7
C[C@]1(NN)C[NH+]=NC[C@H]1[S-]  33.5 ± 2.2
C[C@]1(NN)[C@H]2N[NH2+]C[C@]21[S-]  51.4 ± 0.7